Calculated relative energies of isomers, kJ/mol (gas phase, electronic energies; best shapes found; machine-learned potential)

C/C=C1/CNCC1Cl < CC(Cl)C1=CCNC1 < C=C(CC)C(Cl)C=N < C=CC(=C)C(Cl)CN < C=NCC(Cl)/C=C\C ≈ C=NC/C(=C/Cl)CC < C=NC/C(=C\Cl)CC < CC[C@@]12CN1C[C@@H]2Cl
0, 1 ± 2, 32 ± 2, 42 ± 2, 61 ± 2, 61 ± 2, 62 ± 2, 112 ± 2

CSC/C(O)=C/C(=O)N(C)C < CSCC(=O)/C=C(\O)N(C)C < CS/C=C(/O)CC(=O)N(C)C
0, 15 ± 3, 35 ± 3

CCC1CCC/C1=C\OC < C=CC/C(=C\CC)COC < C=CC(CC)C(=C)COC
0, 82 ± 2, 85 ± 2

C/C=C1\NCNCC1(F)OC < C=NCC(F)(OC)C(=N)CC < C=N/C(=C\C)C(F)(CN)OC
0, 47 ± 3, 69 ± 3

CC1=CCCO[SiH2]C1 < CC1=CCCOC1[SiH3] < C=C/C=C(/C)C(O)[SiH3]
0, 173 ± 2, 218 ± 2

C/C(O)=C/C(=O)S(C)=O < CC(=O)/C=C(\O)S(C)=O < C/[S+]=C(\O)C([O-])C(C)=O
0, 13 ± 3, 118 ± 3

S=C/N=C/CCCCS < SCCCCC1N=CS1 < [C-]#[N+]C(S)CCCCS
0, 3 ± 3, 30 ± 3

N#CCSCC(=O)N=O < O=N/C(O)=C/SC1=NC1 < O=NC(=O)CSC1=NC1 < O=C1CSC2=NC2[NH+]1[O-] < O=NC1(O)CSC2=CN21
0, 131 ± 9, 146 ± 9, 162 ± 9, 283 ± 9

C/C(O)=C/C(=O)CN < CC(=O)/C=C(\O)CN < C=C(O)/C=C(\O)CN < CC(=O)CC1(O)CN1 < CC(O)=C=C(O)CN
0, 6 ± 2, 77 ± 2, 93 ± 2, 159 ± 2

O/C=C1\CCCPO1 < O[C@@H]1CC=C[C@H]1OP < O=C1C[C@@H](CP)[C@@H]1O < C[C@@H]1C[C@]1(C=O)OP < C=CC/C(=C\O)OP < O/C=C(/OP)C1CC1 < C=CC/C(CO)=[O+]/[PH-]
0, 40 ± 2, 83 ± 2, 89 ± 2, 118 ± 2, 140 ± 2, 230 ± 2